Calculated reactions (gas phase, no zero-point energy; ±0.7 kcal/mol)

# CSC1=C(C#N)CC1=S

| product | barrier (kcal/mol) |
|---|---|
| C=C(C#N)C(=C=S)SC | 32 |
| C/[S+]=C1\C(=C=N)C=C1[S-] | 97 |